Calculated relative energies of isomers, kJ/mol (electronic energies, gas phase; best shapes found)

COC(C)OCNC(=O)Cl  0
C[C@H]1OCN[C@@](O)(Cl)CO1  23 ± 3
CC(OCN)OCC(=O)Cl  40 ± 3
C=N[C@@](O)(Cl)CO[C@@H](C)O  75 ± 3

N[N-]C1[NH+]=C1P  0
NN1[C@H]2N[C@]21P  11 ± 9
N[N-]C1(P)C=[NH+]1  48 ± 9